Substituent effects on [R]C=CC=CC=C (ring closure (ring of 6)), calculated (gas phase, no zero-point energy; lowest routes found)

R = 4-pyridyl: C=C/C=C\C=C\c1ccncc1 → C1=CCC(c2ccncc2)C=C1

barrier, eV
C=C/C=C\C=C\B(O)O → OB(O)C1C=CC=CC1: 1.34 ± 0.03
C=C/C=C\C=C\C(C)(C)C → CC(C)(C)C1C=CC=CC1: 1.38 ± 0.02
C=C/C=C\C=C\C(C)=O → CC(=O)C1C=CC=CC1: 1.34 ± 0.02
C=C/C=C\C=C\CO → OCC1C=CC=CC1: 1.36 ± 0.01
C=C/C=C\C=C → C1=CCCC=C1: 1.35 ± 0.01
C=C/C=C\C=C\P(C)C → CP(C)C1C=CC=CC1: 1.38 ± 0.03
C=C/C=C\C=C\[SiH3] → [SiH3]C1C=CC=CC1: 1.37 ± 0.02
C=C/C=C\C=C\CN → NCC1C=CC=CC1: 1.36 ± 0.02
C=C/C=C\C=C\c1ccncc1 → C1=CCC(c2ccncc2)C=C1: 1.32 ± 0.04
C=C/C=C\C=C\C(=O)O → O=C(O)C1C=CC=CC1: 1.34 ± 0.02